Isomers, calculated energies in kJ/mol (gas phase, electronic energies; best shapes found; machine-learned potential, ±2 kJ/mol)

isomer,energy
ClCC#CC#CBr,0
C=C=C(Cl)C#CBr,20
ClC1=C(C#CBr)C1,84
ClC1=CC1=C=CBr,88

isomer,energy
C=CC(C)OCF,0
C=C(C)COCF,2
C[C@@H]1C[C@@H]1OCF,36